Computed reactions and their energies (gas phase, electronic energies; reactants and products apart; closed-shell steps only)

From C=C(O)N(F)Br.OC1CNCO1

| product | reaction energy (eV) |
|---|---|
| C[C@@](O)(N(F)Br)N1CO[C@@H](O)C1 | -1.18 ± 0.04 |

From C=C[Si@@H]1OC[C@H](Cl)C1=O

| product | reaction energy (eV) |
|---|---|
| C=C[Si@@H]1O[C@H](Cl)CC1=O | -0.23 ± 0.03 |
| C=C[SiH]1OC=CC1=O.Cl | 0.33 ± 0.03 |
| C=C[SiH](C=O)O/C=C/Cl | 0.89 ± 0.03 |
| C=C[SiH](C=O)O/C=C\Cl | 0.82 ± 0.03 |
| C=C[SiH](O)C(=O)C(=C)Cl | -0.09 ± 0.03 |
| C=C[Si](=C=O)OCCCl | 1.08 ± 0.03 |
| C=C[Si]1=C(O)C(Cl)CO1 | 1.29 ± 0.03 |
| C=C[Si]1(Cl)OCCC1=O | -1.84 ± 0.03 |

From CN(BOC1=NC1)CNO

| product | reaction energy (eV) |
|---|---|
| CN(BOC1=NC1)C=N.O | -1.46 ± 0.03 |
| C=NO.CNBOC1=NC1 | 0.28 ± 0.03 |
| CN(CNO)B1NC[C]O1 | -0.57 ± 0.03 |

From C=NC/C(CO)=C(\C)N

| product | reaction energy (eV) |
|---|---|
| C=C(N)C1(CO)CNC1 | 0.35 ± 0.03 |
| C[C@@]1(N)CN=C[C@@H]1CO | -0.76 ± 0.03 |
| C=NC[C@@]1([C@@H](C)N)CO1 | 0.65 ± 0.03 |
| C=NCC(CO)C(C)=N | -0.11 ± 0.03 |
| C/C(N)=C1/CON(C)C1 | 1.08 ± 0.03 |

From CC1=CC1COCO

| product | reaction energy (eV) |
|---|---|
| C[C@@]12C[C@@H]1COCO2 | -1.45 ± 0.01 |
| C=O.CC1=CC1CO | 0.78 ± 0.01 |
| C[C@@H]1[C@H]2COCO[C@@H]12 | -1.32 ± 0.01 |

From B/C=N\COC1(F)CCCC1

| product | reaction energy (eV) |
|---|---|
| C=[N+]=C[BH2-]CCCCC(=O)F | 0.06 ± 0.03 |

From CO[C@@H]1ONCC[C@]12CS2

| product | reaction energy (eV) |
|---|---|
| COC1ONCC/C1=C\S | 0.16 ± 0.03 |
| COC1CC(=S)CCNO1 | 0.00 ± 0.03 |
| COC1ONCCC12[CH-][SH+]2 | 2.89 ± 0.03 |

From CC(=O)/[NH+]=C\CC(N)=O

| product | reaction energy (eV) |
|---|---|
| C/C(O)=[NH+]/C=C\C(N)=O | -0.47 ± 0.03 |
| CC(=O)/[NH+]=C\C=C(\N)O | -0.69 ± 0.03 |
| C/C(O)=[NH+]/C=C/C(N)=O | 0.02 ± 0.03 |
| CC(=[OH+])/N=C/CC(N)=O | -0.10 ± 0.03 |
| CC(=O)N/C=C/C([NH3+])=O | 0.01 ± 0.03 |
| CC(=O)/[NH+]=C\CC(=N)O | 0.67 ± 0.03 |
| C=C(O)/[NH+]=C\CC(N)=O | 0.56 ± 0.03 |

From CCC(C)/C(C#N)=C(\F)Cl

| product | reaction energy (eV) |
|---|---|
| C/C=C(\C#N)C(F)Cl.C=C | 1.09 ± 0.03 |
| C/C=C(/C#N)C(F)Cl.C=C | 1.21 ± 0.03 |
| C=CCC.N=C=C=C(F)Cl | 2.84 ± 0.03 |
| C/C=C\C.N=C=C=C(F)Cl | 2.78 ± 0.03 |
| CCC1CN[C]/C1=C(/F)Cl | 1.56 ± 0.03 |
| C[C@@H]1CC[C@@](F)(Cl)[C@@H]1C#N | -0.82 ± 0.03 |

From B/C=C\CN.S=C(Cl)C1CC1

| product | reaction energy (eV) |
|---|---|
| B/C=C\CNSC(Cl)C1CC1 | -0.27 ± 0.03 |

From C[C@@H]1[C@@H]2CNP12.FC1=C[C]OC1

| product | reaction energy (eV) |
|---|---|
| C[C@@H]1[C@@H]2CN([C@H]3C=C(F)CO3)P12 | -2.65 ± 0.04 |

From CCC(C)[SiH3].CN1CC1CO

| product | reaction energy (eV) |
|---|---|
| CC[C@@H](C)[SiH2]N(C)[C@H](C)CO | -2.21 ± 0.03 |
| CC1CN1C.CCC(C)[SiH2]O | -1.77 ± 0.03 |